Calculated relative energies of isomers, kcal/mol (gas phase, electronic energies; best shapes found; from a machine-learned potential, ±0.6 kcal/mol)

| isomer | energy |
|---|---|
| C/C(Br)=C/C(C)=C\C=S | 0.0 |
| C/C(Br)=C/C(C)=C/C=S | 0.0 |
| C/C(Br)=C/C1(C)C=CS1 | 8.2 |

| isomer | energy |
|---|---|
| C=CC1=C(C)CC1F | 0.0 |
| CC1=CC(F)C12CC2 | 12.5 |
| CC(/C=C/F)=C1CC1 | 14.3 |
| CCC1=C(F)C=C1C | 38.5 |
| CC1=CC=C1CCF | 40.2 |

| isomer | energy |
|---|---|
| C=C(N)/C(C)=N/CC | 0.0 |
| C=C(N)/C(C)=N\CC | 5.2 |
| CCN1CC(N)=C1C | 22.4 |
| CCN(C)C(C)=C=N | 25.9 |

| isomer | energy |
|---|---|
| CN/C=C/C(C)=N/N | 0.0 |
| C/N=C/C=C(\C)NN | 4.8 |
| CNC=C=C(C)NN | 28.0 |